Substituent effects on [R]C1=CC(=O)NC1=O with formonitrile oxide (addition), computed (gas phase, no zero-point energy; relative to separate molecules; lowest routes found; from a machine-learned potential, ±4 kJ/mol)

R = silyl: C#[N+][O-].O=C1C=C([SiH3])C(=O)N1 → O=C1C=C([SiH3])C(=O)N1/C=N\O

| R | barrier relative to R = H (kJ/mol) | reaction energy (kJ/mol) |
|---|---|---|
| 2-hydroxyethyl | -5 | -114 |
| acetoxy | -2 | -112 |
| silyl | 0 | -112 |
| cyclobutyl | 0 | -113 |
| H | 0 | -111 |
(R = H: 130 kJ/mol)